Calculated reactions and barriers (gas phase, electronic energies; reactants and products apart)

CNN(C([SiH2]C)=[CH2:1])[OH:2]>>CN/[N+](=C(\[SiH2]C)[CH3:1])[O-:2]
broken O2-H3; formed C1-H3
reaction energy -8 ± 1 kcal/mol, barrier 31 ± 1 kcal/mol

C=C([SiH2]C)[N:1]([OH:2])[NH:3]C>>C=C([SiH2]C)/[N:1]=[N:3]/C.[OH2:2]
broken N1-O2, N3-H4; formed O2-H4
reaction energy -19 ± 1 kcal/mol, barrier 36 ± 1 kcal/mol

CN[N:2](C([SiH2]C)=[CH2:1])[OH:3]>>CN/[N:2]=C(\[SiH2]C)[CH2:1][OH:3]
broken N2-O3; formed C1-O3
reaction energy -32 ± 1 kcal/mol, barrier 39 ± 1 kcal/mol

C=C([SiH2]C)[N:1]([OH:2])[NH:3]C>>C=C([SiH2]C)[N:1]=[O:2].C[NH2:3]
broken N1-N3, O2-H4; formed N3-H4
reaction energy 13 ± 1 kcal/mol, barrier 40 ± 1 kcal/mol

C[SiH2]C(=[CH2:1])[N:2](O)[NH:3][CH3:4]>>C[SiH2]/C([CH3:1])=[N:2]\O.[NH:3]=[CH2:4]
broken N2-N3, C4-H5; formed C1-H5
reaction energy -8 ± 1 kcal/mol, barrier 41 ± 1 kcal/mol

C[SiH2]C(=[CH2:1])[N:2](O)[NH:3][CH3:4]>>C[SiH2]/C([CH3:1])=[N:2]/O.[NH:3]=[CH2:4]
broken N2-N3, C4-H5; formed C1-H5
reaction energy -9 ± 1 kcal/mol, barrier 49 ± 1 kcal/mol

* * *

C[C:4]1=[CH:5]C(=O)S1.Cl[C:1]1=[C:2]2C[CH:3]2N1>>C[C@@:4]12SC(=O)[C@@H:5]1[C@:2]21C[C@@H:3]2N[C@:1]12Cl
broken C2-C3; formed C1-C3, C2-C4, C2-C5
reaction energy -68 ± 1 kcal/mol, barrier 6 ± 1 kcal/mol

C[C:4]1=[CH:5]C(=O)S1.Cl[C:1]1=[C:2]2C[CH:3]2N1>>C[C@@:4]12SC(=O)[C@@H:5]1[C@@:2]21C[C@@H:3]2N[C@:1]12Cl
broken C2-C3; formed C1-C3, C2-C4, C2-C5
reaction energy -64 ± 1 kcal/mol, barrier 7 ± 1 kcal/mol

* * *

CN(N)C(=[O:3])[OH:4].NC(=S)/[CH:1]=[CH:2]\Cl>>CN(N)C([O:3][CH:2](Cl)[CH2:1]C(N)=S)=[O:4]
broken O4-H5; formed C1-H5, C2-O3
reaction energy -16 ± 1 kcal/mol, barrier 32 ± 1 kcal/mol

* * *

C#C[N:1]1[O:2][CH2:3][CH:4]1C(=N)CC>>C#C/[N:1]=[CH:4]/C(=N)CC.[O:2]=[CH2:3]
broken N1-O2, C3-C4
reaction energy -31 ± 1 kcal/mol, barrier 23 ± 2 kcal/mol

CCC([CH:3]1CO[N:2]1C#[CH:1])=[NH:4]>>CC/C1=[CH:3]\CO[N:2]=C=[CH:1][NH:4]1
broken N2-C3; formed C1-N4
reaction energy 6 ± 1 kcal/mol, barrier 34 ± 1 kcal/mol